Computed reactions and their energies (gas phase, no zero-point energy; products apart; closed-shell steps only)

From S=C(Cl)C[C@@]12C[C@@H]1N2

| product | reaction energy (kJ/mol) | kind |
|---|---|---|
| C=CC(=N)CC(=S)Cl | -173 ± 2 |  |
| C=C(C=N)CC(=S)Cl | -178 ± 2 |  |
| Cl.S=C=C[C@@]12C[C@@H]1N2 | 88 ± 2 | loss of hydrogen chloride |
| S/C(Cl)=C/[C@@]12C[C@@H]1N2 | 14 ± 2 | [1,3] hydrogen shift |

From O=C=C(C(Cl)N=O)[N+]1(S)[BH2-]O1

| product | reaction energy (kJ/mol) | kind |
|---|---|---|
| BON(S)C(=C=O)C(Cl)N=O | -19 ± 3 | ring opening |

From N/C=C1/CN=C(O)CN1

| product | reaction energy (kJ/mol) | kind |
|---|---|---|
| N/C=C1/CNC(=O)CN1 | -42 ± 3 | [1,3] hydrogen shift |
| C=C(O)N1CC(=N)C1N | 103 ± 3 | [3,3] sigmatropic shift |
| CN/C(=C\N)CN=C=O | 5 ± 3 |  |

From OCC1=C=CCC(F)O1

| product | reaction energy (kJ/mol) | kind |
|---|---|---|
| C=CC#CCO.O=CF | -24 ± 3 | retro-[4+2] cycloaddition |
| C#CC(=O)CO.C=CF | 33 ± 3 | retro-[4+2] cycloaddition |
| O[C@@H]1C2=CC[C@H](F)O[C@@H]21 | -32 ± 3 |  |
| O=C(F)CCC#CCO | -146 ± 3 |  |
| F.OCC1=C=CC=CO1 | 50 ± 3 | loss of hydrogen fluoride |
| FC1CCC2=C(CO2)O1 | -60 ± 3 |  |

From C=C[C@@H]1C[C@]1(C)CC

| product | reaction energy (kJ/mol) | kind |
|---|---|---|
| C=C(CC)C/C=C/C | -28 ± 1 |  |
| C=C=CC(C)(C)CC | 19 ± 1 |  |
| C=CC(=C)C(C)CC | -30 ± 1 |  |
| C=CC(C)/C(C)=C/C | -24 ± 1 |  |
| C[C@H]1CC[C@@]2(C)C[C@@H]12 | -78 ± 1 |  |

From O=C1CN2CC2(CO)C1=S

| product | reaction energy (kJ/mol) | kind |
|---|---|---|
| C=[N+]1CC(=O)C([S-])=C1CO | -18 ± 3 | ring opening |
| C=O.O=C1CN2CC2=C1S | 194 ± 3 | loss of formaldehyde |
| O=C1CN=C(CO)CC1=S | -67 ± 3 |  |
| O=C1C=NCC(CO)=C1S | -94 ± 3 |  |
| O=C1CNC/C(=C/O)C1=S | -87 ± 3 |  |
| O=C1CNC/C(=C\O)C1=S | -53 ± 3 |  |
| [O-]C1=C[NH+]2CC2(CO)C1=S | 126 ± 3 | [1,2] hydrogen shift |
| OCC12CN1C=C(O)C2=S | -16 ± 3 | [1,3] hydrogen shift |

From C=CB/C(C)=N\NCS

| product | reaction energy (kJ/mol) | kind |
|---|---|---|
| C=CB/C(C)=N\[NH2+]C[S-] | 97 ± 3 | [1,3] hydrogen shift |
| CC1=NN(CS)C(C)B1 | -97 ± 3 |  |

From C=C(C)P(C)/C=C(\S)OC

| product | reaction energy (kJ/mol) | kind |
|---|---|---|
| C=C(C)P(C)C=C=S.CO | 75 ± 3 | loss of methanol |